Computed reactions and their energies (gas phase, electronic energies; products apart; closed-shell steps only; ±0.4 kcal/mol)

C/C(O)=C(/NO)C(C)N
* CC(=O)C(=N)C(C)N.O, ΔE = -34.8 kcal/mol
CC(F)(S)NO
* CC(F)([S-])[NH2+]O, ΔE = +15.3 kcal/mol
* C/C(S)=N\O.F, ΔE = +1.8 kcal/mol
* C/C(F)=N\O.S, ΔE = +9.0 kcal/mol
* CC(O)(S)NF, ΔE = +12.8 kcal/mol
C=C[C@@]1(C)[C@H](C)N[C@@H]1CC
* C=CC(C)(CCC)C(C)=N, ΔE = -10.4 kcal/mol